Computed barriers for different R in [R]CC(=N)N (loss of methanol) (electronic energies, gas phase; products apart; closed-shell steps only; lowest routes found; ±0.5 kcal/mol)

R = hydroxy: N=C(N)CO → CO.N#CN

R,barrier relative to R = H / kcal/mol,reaction energy / kcal/mol
isopropenyl,-55,19
fluoro,-15,19
hydroxy,-8,22
methoxycarbonyl,-6,18
2-furyl,-5,18
4-pyridyl,-4,18
dimethylphosphino,-3,19
acetyl,-3,19
difluoromethyl,-2,17
trimethylsilyl,-2,19
2-oxopropyl,-2,20
cyclobutyl,-1,19
ethyl,-1,19
methyl,0,18
H,0,17
isopropyl,0,19
cyclopropyl,0,19
fluoromethyl,0,18
acetoxy,2,19
dihydroxyboryl,4,26
(R = H: 106 kcal/mol)